Loss of methane: 10 computed examples (electronic energies, gas phase; products apart; closed-shell steps only)

reaction energy, barrier in kcal/mol
- CC(=O)C(C)(S)CCN → C.CC1(CCN)SC1=O: 20.6 ± 0.6, 67.0 ± 0.6
- C/C(O)=C(\O)CO → C.O=C=C(O)CO: 25.9 ± 0.3, 91.6 ± 0.3
- CC(O)OCBr → C.O=COCBr: 3.9 ± 0.4, 89.0 ± 0.4
- C=C(C(C)=N)C(C)N → C.C=C(C#N)C(C)N: 4.9 ± 0.6, 101.9 ± 0.6
- C[BH2-][SH+]CCC#N → BSCCC#N.C: -11.4 ± 0.5, 28.6 ± 0.5
- CC1=CC(C)C(=C(O)O)O1 → C.Cc1ccc(C(=O)O)o1: -23.4 ± 0.4, 51.8 ± 0.4
- CN[C@](C[C@H](O)[SiH3])(NO)OC → C.CN[C@@]1(NO)C[C@H](O)[SiH2]O1: -32.4 ± 0.8, 79.9 ± 0.8
- CCNC(CO)C(C)(C)O → C.CCNC(CO)C(C)=O: 6.7 ± 0.7, 87.4 ± 0.7
- COC1COCN1C → C.CN1COCC1=O: -18.5 ± 0.6, 97.0 ± 2.1
- COB/C=C(/O)Cl → C.O=B/C=C(/O)Cl: -10.6 ± 0.5, 82.1 ± 0.6